Isomers, calculated energies in kcal/mol (electronic energies, gas phase; best shapes found; from a machine-learned potential, ±0.7 kcal/mol)

| isomer | energy |
|---|---|
| CC(C)N(N)CCC(=O)O | 0.0 |
| CCN(N)C(C)(C)OC=O | 8.9 |
| CC1(C)OC(O)CCN1N | 11.7 |
| CC(C)(O)N(N)CCC=O | 19.0 |
| C=C(C)OC(O)CCNN | 31.8 |

| isomer | energy |
|---|---|
| C=C1CCCC(=O)C1C | 0.0 |
| C[C@]12C[C@H]1CCCC2=O | 5.5 |
| C=CCCCC(=O)C=C | 24.1 |
| C/C=C(/C)CCC=C=O | 25.7 |
| C/C=C(\C)CCC=C=O | 26.1 |

| isomer | energy |
|---|---|
| C=C(C)CC(C)C#N | 0.0 |
| C=NC1=C(C)CC1C | 27.8 |
| C[C@H]1C[C@@]2(C)CN=C12 | 55.1 |

| isomer | energy |
|---|---|
| CC1=C(C)N[C@H](N)[C@H](N)C1 | 0.0 |
| C/C(N)=C(\C)CC(N)C=N | 14.6 |
| CC(C)=C(C)NC(N)C=N | 22.6 |
| CC1=C(C)[N-][C@H]([NH3+])[C@H](N)C1 | 40.3 |
| [CH2-]C1=C(C)C[C@@H](N)[C@@H](N)[NH2+]1 | 57.1 |